Substituent effects on [R]CC(Br)C#C (loss of hydrogen bromide), computed (gas phase, electronic energies; products apart; closed-shell steps only; lowest routes found; from a machine-learned potential)

R = aminomethyl: C#CC(Br)CCN → Br.C#C/C=C/CN

barrier, reaction energy (kcal/mol)
- silyl  48.6 ± 0.4  15.9 ± 0.5
- aminomethyl  51.8 ± 0.5  15.9 ± 0.5
- H  53.2 ± 0.4  18.4 ± 0.4
- methoxymethyl  55.0 ± 0.6  18.4 ± 0.6
- chloro  57.0 ± 2.0  16.4 ± 0.5
- fluoro  58.0 ± 2.0  15.5 ± 0.5